[4+2] cycloaddition: 6 computed examples (gas phase, no zero-point energy; relative to separate molecules; ±0.8 kcal/mol)

(reaction energy; kcal/mol)
C=C=C=C(P)Br.CCOC(N)=S → CCO[C@@]1(N)SCC#C[C@@]1(P)Br: 12.6
C=C(P)C#CBr.NC(Cl)C(=O)O → N[C@@H](Cl)[C@]1(O)CC(P)=C=C(Br)O1: 3.1
C/N=C(/C)C=O.C=CC#CPC → C/N=C(/C)C1CC=C=C(PC)O1: 1.1
C=C(P)C#CBr.NC(Cl)C(=O)O → N[C@@H](Cl)[C@@]1(O)CC(P)=C=C(Br)O1: 4.7
C=C(P)C#CBr.NC(Cl)C(=O)O → N[C@@H](Cl)[C@]1(O)OCC(P)=C=C1Br: 9.7
C=C=CC(O)=S.C=CP(C)C → C=C1C=C(O)SCC1P(C)C: -46.2